Loss of water: 4 computed examples (gas phase, no zero-point energy; products apart; closed-shell steps only; machine-learned potential, ±2 kJ/mol)

(reaction energy, barrier; kJ/mol)
C#COC(=C)CCO → C#COC(=C)C=C.O: 45, 301
CCC(S)(S)CCO → C=CC(S)(S)CC.O: 48, 293
O[C@@]1(Cl)NC[C@@H]1P → O.PC1CN=C1Cl: 59, 262
CC(S)/N=C(\Cl)CCO → C=C/C(Cl)=N/C(C)S.O: 55, 257